Computed reactions, easiest found (gas phase, electronic energies; reactants and products apart; closed-shell steps only; from a machine-learned potential)

Reactant: C/C(C(=O)CO)=C(\C)C(C)C
Product: CC(C)[C@@]1(C)OCC(=O)[C@H]1C
Reaction energy: -42 ± 2 kJ/mol
Barrier: 246 ± 2 kJ/mol

Reactant: C/C(C(=O)CO)=C(\C)C(C)C
Product: C/C=C(\C)C(C)C.C=O.[C-]#[O+]
Reaction energy: 111 ± 2 kJ/mol
Barrier: 263 ± 2 kJ/mol

Reactant: C/C(C(=O)CO)=C(\C)C(C)C
Product: C/C=C(C)/C(C)=C(/CO)OC
Reaction energy: 112 ± 2 kJ/mol
Barrier: 313 ± 2 kJ/mol

Reactant: C/C(C(=O)CO)=C(\C)C(C)C
Product: C/C(C=O)=C(\C)C(C)C.C=O
Reaction energy: 98 ± 2 kJ/mol
Barrier: 445 ± 2 kJ/mol

Reactant: BO.COCOCN
Product: C.NCOCOBO
Reaction energy: -222 ± 2 kJ/mol
Barrier: 256 ± 3 kJ/mol

Reactant: COCOCB(O)O.CS
Product: COCOC.CSB(O)O
Reaction energy: -50 ± 3 kJ/mol
Barrier: 206 ± 3 kJ/mol

Reactant: COCOCB(O)O.CS
Product: C.C=S.OCOCB(O)O
Reaction energy: 50 ± 3 kJ/mol
Barrier: 423 ± 3 kJ/mol

Reactant: O=CC/C=C\c1cccs1
Product: O=C/C=C/C=C1\CC=CS1
Reaction energy: 46 ± 3 kJ/mol
Barrier: 175 ± 3 kJ/mol

Reactant: O=CC/C=C\c1cccs1
Product: C=C/C=C1/SC=CC1C=O
Reaction energy: 70 ± 3 kJ/mol
Barrier: 180 ± 3 kJ/mol

Reactant: O=CC/C=C\c1cccs1
Product: C1=C[C@@H]2O[C@H]3C[C@H]3C=C2S1
Reaction energy: 119 ± 3 kJ/mol
Barrier: 198 ± 3 kJ/mol

Reactant: O=CC/C=C\c1cccs1
Product: [O-]/C=C\C/C=C1\C=CC=[S+]1
Reaction energy: 205 ± 9 kJ/mol
Barrier: 252 ± 3 kJ/mol

Reactant: O=CC/C=C\c1cccs1
Product: O=C1CCC=C2SC=CC12
Reaction energy: -20 ± 3 kJ/mol
Barrier: 289 ± 3 kJ/mol

Reactant: NCOCSNP
Product: C=O.NCSNP
Reaction energy: 60 ± 2 kJ/mol
Barrier: 213 ± 2 kJ/mol

Reactant: NCOCSNP
Product: C=N.OCSNP
Reaction energy: 77 ± 2 kJ/mol
Barrier: 230 ± 2 kJ/mol

Reactant: NCOCSNP
Product: NCOC[SH+]N[PH-]
Reaction energy: 243 ± 2 kJ/mol
Barrier: 252 ± 2 kJ/mol

Reactant: NCOCSNP
Product: NCOC=S.NP
Reaction energy: -12 ± 2 kJ/mol
Barrier: 271 ± 2 kJ/mol

Reactant: NCOCSNP
Product: COCN.P=[NH+][S-]
Reaction energy: 103 ± 2 kJ/mol
Barrier: 284 ± 2 kJ/mol

Reactant: CC1=C=CC#CCO1
Product: C=C=C1C=C1C(C)=O
Reaction energy: -102 ± 1 kJ/mol
Barrier: 32 ± 1 kJ/mol

Reactant: CC1=C=CC#CCO1
Product: CC#CC=C=C1CO1
Reaction energy: -60 ± 1 kJ/mol
Barrier: 165 ± 8 kJ/mol

Reactant: CC1=C=CC#CCO1
Product: C=C1OCC=C2C=C12
Reaction energy: -83 ± 2 kJ/mol
Barrier: 199 ± 1 kJ/mol

Reactant: O=CC(/C=C/B(O)O)C1CC1
Product: C1=CC1.O=C/C=C/CB(O)O
Reaction energy: 200 ± 3 kJ/mol
Barrier: 284 ± 3 kJ/mol

Reactant: O=CC(/C=C/B(O)O)C1CC1
Product: C=CCC(C=O)/C=C/B(O)O
Reaction energy: -23 ± 3 kJ/mol
Barrier: 296 ± 9 kJ/mol

Reactant: O=CC(/C=C/B(O)O)C1CC1
Product: O/C=C(/C=C/B(O)O)C1CC1
Reaction energy: -4 ± 3 kJ/mol
Barrier: 303 ± 3 kJ/mol

Reactant: O=CC(/C=C/B(O)O)C1CC1
Product: O=C[C@@H](C[C@@H]1OB1O)C1CC1
Reaction energy: 135 ± 3 kJ/mol
Barrier: 324 ± 3 kJ/mol

Reactant: Br.COCOCc1ccc(C#N)cc1
Product: COCOCc1ccc(C(=N)Br)cc1
Reaction energy: -11 ± 4 kJ/mol
Barrier: 137 ± 4 kJ/mol

Reactant: Br.COCOCc1ccc(C#N)cc1
Product: COCOCC1=CCC(Br)(C#N)C=C1
Reaction energy: 86 ± 4 kJ/mol
Barrier: 218 ± 5 kJ/mol